Substituent effects on [R]C1CC(=O)NC1=O ([1,3] hydrogen shift), calculated (gas phase, no zero-point energy; closed-shell steps only; lowest routes found)

R = cyclopropyl: O=C1CC(C2CC2)C(=O)N1 → O=C1N=C(O)CC1C1CC1

| R | barrier (kJ/mol) | reaction energy (kJ/mol) |
|---|---|---|
| carbamoyl | 223 ± 3 | 62 ± 3 |
| acetamido | 223 ± 3 | 62 ± 3 |
| formyl | 224 ± 3 | 62 ± 3 |
| dimethylamino | 224 ± 3 | 68 ± 3 |
| acetyl | 224 ± 3 | 62 ± 3 |
| methylsulfinyl | 224 ± 3 | 62 ± 3 |
| dihydroxyboryl | 224 ± 3 | 64 ± 3 |
| amino | 224 ± 2 | 66 ± 2 |
| aminomethyl | 224 ± 3 | 66 ± 3 |
| hydroxy | 224 ± 2 | 65 ± 2 |
| methoxy | 225 ± 3 | 67 ± 3 |
| methoxycarbonyl | 225 ± 3 | 64 ± 3 |
| trifluoromethoxy | 225 ± 4 | 65 ± 4 |
| 2-furyl | 225 ± 4 | 66 ± 4 |
| methylsulfonyl | 225 ± 3 | 63 ± 3 |
| methoxymethyl | 225 ± 3 | 68 ± 3 |
| cyclopropyl | 226 ± 3 | 67 ± 3 |
| 2-thienyl | 226 ± 4 | 66 ± 4 |
| ethynyl | 226 ± 3 | 65 ± 3 |
| fluoro | 226 ± 2 | 67 ± 2 |
| propynyl | 226 ± 3 | 66 ± 3 |
| 4-fluorophenyl | 226 ± 4 | 66 ± 4 |
| propargyl | 226 ± 3 | 67 ± 3 |
| fluoromethyl | 226 ± 3 | 66 ± 3 |
| oxiranyl | 226 ± 3 | 66 ± 3 |
| isopropyl | 226 ± 3 | 68 ± 3 |
| phenoxy | 226 ± 4 | 67 ± 4 |
| hydroxymethyl | 226 ± 3 | 66 ± 3 |
| cyano | 226 ± 3 | 62 ± 3 |
| phenyl | 226 ± 4 | 67 ± 4 |
| chloro | 226 ± 2 | 66 ± 2 |
| cyclobutyl | 226 ± 3 | 68 ± 3 |
| 4-methylphenyl | 226 ± 4 | 67 ± 4 |
| methyl | 226 ± 2 | 68 ± 2 |
| tert-butyl | 226 ± 3 | 68 ± 3 |
| 4-(trifluoromethyl)phenyl | 226 ± 5 | 66 ± 5 |
| dimethylphosphino | 226 ± 3 | 67 ± 3 |
| ethyl | 226 ± 3 | 68 ± 3 |
| mercapto | 227 ± 2 | 66 ± 2 |
| bromo | 227 ± 2 | 66 ± 2 |
| trifluoromethyl | 227 ± 3 | 64 ± 3 |
| 2-oxopropyl | 227 ± 3 | 68 ± 3 |
| H | 227 ± 2 | 68 ± 2 |
| methylthio | 227 ± 3 | 67 ± 3 |
| chloromethyl | 227 ± 3 | 66 ± 3 |
| silyl | 227 ± 2 | 67 ± 2 |
| carboxymethyl | 227 ± 3 | 68 ± 3 |
| vinyl | 228 ± 3 | 69 ± 3 |
| acetoxy | 228 ± 3 | 69 ± 3 |
| carboxy | 228 ± 3 | 66 ± 3 |
| isopropenyl | 229 ± 3 | 68 ± 3 |
| 2-hydroxyethyl | 231 ± 3 | 69 ± 3 |
| difluoromethyl | 238 ± 3 | 64 ± 3 |
| cyanomethyl | 239 ± 3 | 65 ± 3 |